Calculated reactions (electronic energies, gas phase; relative to separate molecules; closed-shell steps only; from a machine-learned potential)

reaction, barrier (kcal/mol)
C/N=C(\F)OC.NC1=C(O)C1 >> C=N[C@@](F)(OC)[C@@]1(O)C[C@@H]1N  19.6 ± 0.8
CC1(C=O)CC=NC1(F)F >> CC1=COC(N=C(F)F)C1  55.1 ± 0.7
CC1(C=O)CC=NC1(F)F >> C[C@@]1(C=O)C[C@H](F)N=C1F  59.9 ± 0.7
CC1(C=O)CC=NC1(F)F >> CC1(C=O)C=CN=C1F.F  61.5 ± 0.7
CC1(C=O)CC=NC1(F)F >> C[C@@]12C=CN([C@H]1O)C2(F)F  65.1 ± 0.7
CC1(C=O)CC=NC1(F)F >> C=C1CC=NC1(F)F.C=O  77.5 ± 0.8
CC1=C(C)N(C#N)C1 >> C=C(C)/C(C)=N/C#N  28.2 ± 0.6
CC1=C(C)N(C#N)C1 >> C=C(C)/C(C)=N\C#N  38.1 ± 0.6
CC1=C(C)N(C#N)C1 >> C=C=C(C)CN=C=N  56.0 ± 0.6
CC1=C(C)N(C#N)C1 >> CC1=CN2C=NC12C  77.0 ± 0.6
CC1(Cl)CCNN1 >> CC1=NNCC1.Cl  20.9 ± 0.5
CC1(Cl)CCNN1 >> CC(=N)CCNCl  51.4 ± 0.5
CC1(Cl)CCNN1 >> C[C@@H]1NNC[C@@H]1Cl  58.5 ± 0.5
CC1(Cl)CCNN1 >> CC1=CCNN1.Cl  74.5 ± 0.5
CC1(Cl)CCNN1 >> CC1(Cl)C[CH-]N[NH2+]1  82.7 ± 0.5
CC1(Cl)CCNN1 >> C=N.CC1(Cl)CN1  90.9 ± 2.1
[CH+](C1CC1)C1CO1 >> C1=[O+]CC1C1CC1  18.7 ± 0.3
[CH+](C1CC1)C1CO1 >> C=[O+]/C=C/C1CC1  19.1 ± 0.3
[CH+](C1CC1)C1CO1 >> C1[O+]=C1CC1CC1  25.3 ± 0.3
[CH+](C1CC1)C1CO1 >> C=C/[O+]=C\C1CC1  35.0 ± 0.3
[CH+](C1CC1)C1CO1 >> C=C/C=C\C[O+]=C  46.6 ± 0.3
CNC(C)CN(C)C >> C/C=C/N(C)C.CN  70.8 ± 0.6
CNC(C)CN(C)C >> C=C(C)NC.CNC  73.8 ± 0.6
COCC1=CCN(C)[Si]1(N)Cl >> C=C1CCN(C)[Si]1(N)Cl.C=O  49.7 ± 0.8
COCC1=CCN(C)[Si]1(N)Cl >> COCc1ccn(C)[si]1N.Cl  77.1 ± 0.8
COCC1=CCN(C)[Si]1(N)Cl >> COC[C@@]12CCN(C)[Si@]1(Cl)N2  88.7 ± 0.8
CCC1SC(Br)=C1C >> CC/C=C(\C)C(=S)Br  25.3 ± 0.6
CCC1SC(Br)=C1C >> C=C.CC1=CSC1Br  65.6 ± 0.6